Computed reactions, easiest found (gas phase, no zero-point energy; products apart; closed-shell steps only)

Start: PSCC1=CCO1

| product | barrier (eV) | reaction energy (eV) | kind |
|---|---|---|---|
| C=C1CCO1.P=S | 0.95 ± 0.02 | 0.44 ± 0.02 |  |
| C=CC(=O)CSP | 1.20 ± 0.02 | -1.18 ± 0.02 | ring opening |
| OC/C=C1/CSP1 | 2.82 ± 0.02 | -0.85 ± 0.02 |  |
| C#CCSP.C=O | 3.33 ± 0.02 | 1.00 ± 0.02 | retro-[2+2] cycloaddition |

Start: CN1N=COC(F)C1=O

| product | barrier (eV) | reaction energy (eV) | kind |
|---|---|---|---|
| C[N+](=N/C=O)/C([O-])=C\F | 2.85 ± 0.09 | 2.62 ± 0.09 | ring opening |
| CN1N=COC(F)=C1O | 3.11 ± 0.03 | 1.59 ± 0.03 | [1,3] hydrogen shift |
| C[N+]1=NCOC(F)=C1[O-] | 3.13 ± 0.03 | 2.11 ± 0.09 | hydrogen shift |
| CN(/N=C\F)C(=O)C=O | 3.19 ± 0.03 | 0.85 ± 0.03 |  |
| [C-]#[N+]N(C)C(=O)C(O)F | 3.35 ± 0.03 | 1.37 ± 0.03 |  |
| C=NC(=O)C(F)OC=N | 3.77 ± 0.03 | 0.28 ± 0.03 |  |
| C/N=C1\OC1F.N=C=O | 4.64 ± 0.03 | 1.20 ± 0.03 | loss of isocyanic acid |